Computed reactions, easiest found (gas phase, no zero-point energy; from a machine-learned potential)

Reactions of CCC1(C)CN1CS

| product | barrier (kJ/mol) | reaction energy (kJ/mol) |
|---|---|---|
| CCC1(C)C[NH+]1C[S-] | 125 ± 2 | +81 ± 2 |
| C=NCC(C)(S)CC | 247 ± 9 | -61 ± 2 |
| C/C=C(/C)CNCS | 271 ± 2 | -41 ± 2 |